Calculated barriers (gas phase, no zero-point energy; closed-shell steps only; ±3 kJ/mol)

CCC(/C=C/OC)CC

| product | barrier (kJ/mol) | kind |
|---|---|---|
| C=C.CC/C=C/COC | 268 | loss of ethylene |


C#CSC(OC)SCO

| product | barrier (kJ/mol) | kind |
|---|---|---|
| COC(C=C=S)SCO | 134 | [1,3] shift of a group |
| C#CSC(S)OC.C=O | 230 | loss of formaldehyde |
| CO/C=C1/SC1SCO | 252 |  |
| CC=C=S.O=CSCO | 316 |  |